Easiest reactions found, calculated (electronic energies, gas phase; reactants and products apart; ±2 kJ/mol)

Reactant: C[Si](C)(C)C1CS1.O
Product: C1CS1.C[Si](C)(C)O
Barrier: 193 kJ/mol
Reaction energy: -90 kJ/mol

Reactant: C[Si](C)(C)C1CS1.O
Product: C.C[Si](C)(O)C1CS1
Barrier: 210 kJ/mol
Reaction energy: -114 kJ/mol